Calculated reaction path (gas phase, electronic energies; from a machine-learned potential, ±0.7 kcal/mol)

BCC(Cl)/C(=N/C)SN → B.C=C(Cl)/C(=N/C)SN

Reactant (Å):
B -2.580 1.875 -1.266
C -1.230 1.197 -0.883
C -1.346 -0.162 -0.207
Cl -2.142 -1.301 -1.330
C 0.003 -0.679 0.241
N 0.733 -1.378 -0.510
C 1.991 -1.926 -0.049
S 0.357 -0.102 1.907
N 1.977 0.408 1.758
H -3.596 1.546 -0.739
H -2.591 2.778 -2.041
H -0.750 1.898 -0.180
H -0.544 1.120 -1.728
H -2.006 -0.095 0.659
H 2.166 -2.855 -0.585
H 1.989 -2.122 1.026
H 2.802 -1.236 -0.274
H 2.040 1.396 1.960
H 2.576 -0.106 2.387

Transition state (Å), 28.5 kcal/mol above it:
B -2.279 1.175 -0.514
C -1.039 1.042 -1.725
C -1.029 -0.139 -0.975
Cl -1.848 -1.518 -1.625
C 0.067 -0.458 0.011
N 0.737 -1.503 -0.209
C 1.768 -1.971 0.691
S 0.228 0.742 1.328
N 1.922 0.807 1.512
H -3.319 1.008 -1.067
H -1.976 2.128 0.128
H -0.250 1.755 -1.540
H -1.479 1.014 -2.707
H -2.200 0.232 0.288
H 1.868 -3.044 0.551
H 1.528 -1.763 1.737
H 2.719 -1.497 0.456
H 2.232 1.758 1.372
H 2.196 0.494 2.434

Product (Å), at +25.4 kcal/mol:
B -2.460 0.953 -0.251
C -0.998 1.200 -1.626
C -0.797 -0.069 -1.190
Cl -1.517 -1.381 -2.030
C 0.160 -0.441 -0.106
N 0.641 -1.611 -0.104
C 1.516 -2.059 0.956
S 0.512 0.867 1.073
N 2.218 0.801 1.061
H -3.344 0.655 -0.991
H -2.300 2.089 0.086
H -0.409 1.998 -1.208
H -1.578 1.380 -2.516
H -2.210 0.155 0.611
H 1.387 -3.132 1.066
H 1.305 -1.563 1.908
H 2.550 -1.859 0.683
H 2.594 1.682 0.740
H 2.576 0.594 1.983

Bond lengths, start to saddle to product (Å; atoms in order): B1-C2 1.56, 1.74, 2.02; C3-H14 1.09, 1.76, 2.30; B1-H14 2.81, 1.24, 1.20


CC(=O)Nc1ccc(N)s1 → C/C(O)=N\c1ccc(N)s1 ([1,3] hydrogen shift)

Reactant (Å):
C 0.765 -1.916 0.305
C 0.150 -0.854 1.028
C 0.397 0.373 0.497
S 1.390 0.242 -0.934
C 1.480 -1.474 -0.773
N -0.052 1.623 0.936
C -1.241 2.222 0.580
C -2.186 1.393 -0.247
O -1.494 3.350 0.952
N 2.152 -2.231 -1.732
H 0.693 -2.959 0.574
H -0.447 -0.990 1.917
H 0.573 2.222 1.451
H -1.672 0.885 -1.060
H -2.957 2.050 -0.635
H -2.644 0.628 0.379
H 2.375 -3.158 -1.404
H 2.974 -1.782 -2.103

Transition state (Å), 42.4 kcal/mol above it:
C 0.982 -2.023 0.474
C 0.303 -0.986 1.178
C 0.324 0.208 0.523
S 1.187 0.076 -0.986
C 1.512 -1.601 -0.711
N -0.170 1.438 0.954
C -1.219 2.091 0.509
C -2.197 1.674 -0.527
O -1.289 3.189 1.169
N 2.145 -2.354 -1.705
H 1.074 -3.039 0.830
H -0.168 -1.108 2.141
H -0.219 2.574 1.644
H -1.719 1.052 -1.279
H -2.646 2.551 -0.982
H -2.981 1.089 -0.047
H 2.356 -3.287 -1.387
H 2.978 -1.919 -2.069

Product (Å), at +9.5 kcal/mol:
C 0.956 -1.973 0.115
C 0.317 -0.965 0.905
C 0.478 0.287 0.397
S 1.401 0.254 -1.075
C 1.586 -1.466 -0.981
N 0.095 1.521 0.933
C -1.098 1.928 0.766
C -2.221 1.295 0.016
O -1.455 3.107 1.308
N 2.228 -2.141 -2.031
H 0.952 -3.025 0.360
H -0.206 -1.154 1.829
H -0.667 3.443 1.754
H -1.926 0.331 -0.383
H -2.519 1.958 -0.795
H -3.078 1.176 0.677
H 2.243 -3.137 -1.871
H 3.168 -1.814 -2.192

Changing bonds at start, saddle and product (Å; atoms numbered as listed): N6-H13 1.01, 1.33, 2.23; O9-H13 2.41, 1.32, 0.97